Calculated reaction path (electronic energies, gas phase; machine-learned potential, ±0.03 eV)

O=C(O)Cc1c[nH]c2ccccc12 → O=C(O)CC1=C2C=CC=CC2N=C1 (hydrogen shift)

Reactant (Å):
C -0.32 -1.97 1.84
C -1.05 -1.15 2.72
C -1.43 0.13 2.36
C -1.07 0.57 1.09
N -1.31 1.77 0.46
C -0.76 1.73 -0.80
C -0.16 0.53 -1.01
C -0.35 -0.24 0.19
C 0.04 -1.53 0.58
C 0.56 0.08 -2.25
C 2.03 -0.07 -1.98
O 2.60 -1.12 -1.78
O 2.67 1.11 -1.97
H -0.03 -2.96 2.16
H -1.31 -1.53 3.70
H -1.99 0.76 3.04
H -1.82 2.54 0.85
H -0.84 2.58 -1.46
H 0.61 -2.16 -0.09
H 0.19 -0.88 -2.59
H 0.42 0.82 -3.04
H 3.59 0.92 -1.76

Transition state (Å), 2.51 eV above it:
C -0.15 -1.83 1.90
C -1.06 -1.08 2.72
C -1.56 0.12 2.32
C -1.10 0.64 1.07
N -1.59 1.80 0.34
C -1.02 1.67 -0.87
C -0.27 0.51 -1.04
C -0.30 -0.16 0.19
C 0.22 -1.40 0.66
C 0.46 0.09 -2.28
C 1.93 -0.04 -2.02
O 2.52 -1.08 -1.82
O 2.55 1.16 -1.99
H 0.22 -2.78 2.27
H -1.35 -1.49 3.68
H -2.25 0.69 2.93
H -0.57 1.73 1.27
H -1.14 2.46 -1.60
H 0.87 -1.99 0.03
H 0.10 -0.88 -2.62
H 0.29 0.82 -3.07
H 3.47 0.98 -1.78

Product (Å), at 1.74 eV:
C -0.22 -1.87 1.88
C -1.29 -1.16 2.58
C -1.63 0.10 2.27
C -0.81 0.83 1.26
N -1.40 1.91 0.47
C -0.97 1.72 -0.73
C -0.17 0.51 -0.91
C -0.11 -0.08 0.31
C 0.36 -1.37 0.76
C 0.41 0.02 -2.21
C 1.91 0.08 -2.16
O 2.62 -0.83 -1.80
O 2.39 1.28 -2.52
H 0.06 -2.86 2.23
H -1.81 -1.69 3.37
H -2.42 0.63 2.79
H -0.03 1.35 1.85
H -1.20 2.42 -1.52
H 1.07 -1.93 0.18
H 0.13 -1.01 -2.39
H 0.05 0.64 -3.04
H 3.34 1.25 -2.40

Bond lengths, start to saddle to product (Å; atoms in order): N5–H17 1.00, 1.38, 2.02; C4–H17 2.12, 1.23, 1.11


C[Si](C)(C)C(=O)C1CC1 → C[Si](C)(C)C1=CCCO1 ([1,3] shift of a group)

Reactant (Å):
C -2.12 2.20 0.16
C -2.08 1.58 1.50
C -0.94 1.33 0.53
C -0.87 -0.02 -0.09
O -1.90 -0.62 -0.37
Si 0.83 -0.85 -0.43
C 2.01 0.41 -1.16
C 0.53 -2.26 -1.59
C 1.48 -1.44 1.22
H -2.79 1.76 -0.57
H -1.94 3.26 0.07
H -1.87 2.20 2.36
H -2.72 0.73 1.67
H 0.00 1.83 0.74
H 1.63 0.80 -2.11
H 2.17 1.25 -0.49
H 2.98 -0.05 -1.36
H -0.26 -2.91 -1.19
H 0.19 -1.91 -2.56
H 1.43 -2.86 -1.73
H 0.82 -2.19 1.65
H 1.56 -0.61 1.93
H 2.47 -1.88 1.11

Transition state (Å), 2.18 eV above it:
C -2.80 1.83 0.25
C -2.07 1.51 1.46
C -0.72 1.25 0.81
C -0.68 0.28 -0.20
O -1.68 -0.03 -0.89
Si 0.93 -0.74 -0.44
C 2.21 0.42 -1.16
C 0.52 -2.12 -1.62
C 1.53 -1.42 1.19
H -3.55 1.18 -0.17
H -2.55 2.73 -0.28
H -1.95 2.37 2.11
H -2.47 0.67 2.02
H 0.17 1.76 1.17
H 1.87 0.83 -2.11
H 2.42 1.24 -0.48
H 3.15 -0.11 -1.34
H -0.25 -2.76 -1.21
H 0.15 -1.71 -2.56
H 1.41 -2.72 -1.84
H 0.77 -2.06 1.65
H 1.76 -0.62 1.89
H 2.43 -2.02 1.06

Product (Å), at -0.38 eV:
C -2.36 1.60 -0.17
C -2.25 1.37 1.33
C -0.90 0.71 1.42
C -0.52 0.32 0.19
O -1.43 0.68 -0.79
Si 0.98 -0.64 -0.39
C 1.92 0.41 -1.60
C 0.39 -2.20 -1.21
C 2.02 -1.02 1.11
H -3.35 1.40 -0.59
H -2.05 2.61 -0.44
H -2.31 2.31 1.89
H -3.04 0.71 1.71
H -0.36 0.50 2.32
H 1.28 0.71 -2.43
H 2.30 1.32 -1.14
H 2.77 -0.14 -2.02
H -0.15 -2.84 -0.51
H -0.28 -1.97 -2.04
H 1.23 -2.77 -1.61
H 1.47 -1.64 1.82
H 2.33 -0.11 1.63
H 2.92 -1.56 0.82

Bond lengths, start to saddle to product (Å; atoms in order): C1–C3 1.52, 2.24, 2.33; C1–O5 2.88, 2.45, 1.44